Loss of isocyanic acid, calculated (gas phase, electronic energies; products apart; closed-shell steps only; machine-learned potential, ±0.03 eV)

barrier, reaction energy in eV
- NC(=O)CSSCF → CSSCF.N=C=O: 3.79, 0.67
- CC(COCO)C(N)=O → CCCOCO.N=C=O: 3.86, 0.85
- O=CNCC#CO → C=C=CO.N=C=O: 2.58, -0.03
- NC(=O)CSSCC(N)=O → CSSCC(N)=O.N=C=O: 3.94, 0.74
- CSSCC(N)=O → CSSC.N=C=O: 3.72, 0.71
- CC(C)(C)CSSCC(N)=O → CSSCC(C)(C)C.N=C=O: 3.71, 0.71
- CSCSSCC(N)=O → CSCSSC.N=C=O: 3.89, 0.73
- N#COC1C=N1 → C1=CN=1.N=C=O: 2.04, 1.02
- C=CCCSSCC(N)=O → C=CCCSSC.N=C=O: 3.74, 0.72
- C=NCCC(=O)OC(N)=O → C=NCCC(=O)O.N=C=O: 0.98, 0.48